Isomers, calculated energies in kJ/mol (gas phase, no zero-point energy; best shapes found; machine-learned potential)

| isomer | energy |
|---|---|
| C/N=C/C(O)NC=O | 0 |
| C=NCC(O)NC=O | 10 ± 2 |
| C=NCC(O)/N=C\O | 61 ± 2 |
| CN1CC(O)N=CO1 | 170 ± 2 |
| CN1CC=NC(O)O1 | 183 ± 2 |
| CN(CC=O)OC=N | 219 ± 2 |

---

| isomer | energy |
|---|---|
| C/C=C/C=C/CC | 0 |
| C/C=C\C=C/CC | 9 ± 1 |
| CC[C@H]1C=C[C@@H]1C | 52 ± 1 |
| C[C@H]1C[C@@H]2CC[C@@H]21 | 67 ± 1 |

---

| isomer | energy |
|---|---|
| CCC(=N/N)/C(C#CBr)=C\O | 0 |
| CC/C(=N/N)C(C#CBr)C=O | 21 ± 3 |
| C/C=C(\NN)C(C#CBr)C=O | 71 ± 3 |
| CC/C(=N/N)C1=C=C(Br)OC1 | 81 ± 4 |

---

| isomer | energy |
|---|---|
| NCCC1CN=CO1 | 0 |
| C1C[C@H]2OCN[C@H]2N1 | 1 ± 2 |
| C1CC2CN(CO2)N1 | 106 ± 2 |
| OCN1C=CCCN1 | 107 ± 2 |
| [CH-]1C2CCN[NH+]1CO2 | 350 ± 2 |